Lowest calculated barriers found (electronic energies, gas phase; products apart)

reaction, reaction energy, barrier (kcal/mol)
CC(S)(Cl)CO>>CC(=S)CO.Cl  13.7 ± 0.4  37.1 ± 0.5
CC(S)(Cl)CO>>C[C-](CO)[SH+]Cl  31.8 ± 0.4  41.1 ± 0.5
CC(S)(Cl)CO>>C=C(S)CO.Cl  19.8 ± 0.4  50.0 ± 0.5
CC(S)(Cl)CO>>C/C(Cl)=C\O.S  20.6 ± 0.4  71.7 ± 2.0
CC(S)(Cl)CO>>C=C(Cl)CO.S  23.9 ± 0.4  73.9 ± 2.0
CC(S)(Cl)CO>>CC(O)(Cl)CS  -7.6 ± 0.4  77.2 ± 0.5
CC(S)(Cl)CO>>CC(=S)Cl.CO  23.6 ± 0.5  82.3 ± 0.4
CC(S)(Cl)CO>>C.OCC(=S)Cl  18.2 ± 0.4  90.7 ± 2.0
B/C(C)=N\CNC>>[BH3-]/C(C)=[NH+]\CN=C  -0.2 ± 0.5  43.4 ± 0.5
CC(C)C1=NCCC1Br>>Br.CC(C)C1=CCC=N1  18.6 ± 0.6  44.5 ± 0.6
CC(C)C1=NCCC1Br>>Br.CC(C)C1=NCC=C1  16.5 ± 0.7  50.4 ± 0.6
CC(C)C1=NCCC1Br>>CC(C)C1=NCC(Br)C1  0.3 ± 0.6  66.5 ± 0.6
CC(C)C1=NCCC1Br>>CC(C)=C=NCCCBr  29.8 ± 0.6  99.1 ± 0.7
CC(C)C1=NCCC1Br>>C=N/C(=C(\C)Br)C(C)C  24.3 ± 0.6  100.9 ± 0.6
C[C@@H](P)[C@H](O)S>>CC(P)C=S.O  12.2 ± 0.4  39.8 ± 0.4
C[C@@H](P)[C@H](O)S>>CC(P)C=O.S  10.0 ± 0.4  44.4 ± 0.4
C[C@@H](P)[C@H](O)S>>CCP.OC=S  10.6 ± 0.4  71.6 ± 0.4